Calculated barriers for different R in [R]CC#N with dimethylborane (electronic energies, gas phase; relative to separate molecules; lowest routes found; from a machine-learned potential, ±0.7 kcal/mol)

R = 2-furyl: CBC.N#CCc1ccco1 → CBN=C(C)Cc1ccco1

R,barrier / kcal/mol,reaction energy / kcal/mol
acetoxy,23.5,-36.1
trifluoromethoxy,23.6,-36.8
2-thienyl,24.3,-32.8
methyl,25.5,-29.6
methylsulfinyl,26.7,-33.3
2-furyl,27.6,-32.4